Computed activation energies (gas phase, no zero-point energy; relative to separate molecules; closed-shell steps only)

Reactions of C=CN1NN1OC

| product | barrier (kcal/mol) | kind |
|---|---|---|
| C=C[N-][N+](=N)OC | 27.7 ± 2.1 | ring opening |

Reactions of CN1CSCC(C)(Br)O1

| product | barrier (kcal/mol) | kind |
|---|---|---|
| C=NCSCC(C)(O)Br | 54.8 ± 0.6 |  |
| C/N=C/SCC(C)(O)Br | 65.1 ± 2.1 |  |
| C=NOC(C)(Br)CSC | 89.6 ± 2.1 |  |

Reactions of CC1(CS)OCC1=S

| product | barrier (kcal/mol) | kind |
|---|---|---|
| C[C@]12CS[C@@]1(S)CO2 | 39.9 ± 0.6 |  |
| C=S.CC1=C(S)CO1 | 42.3 ± 0.6 |  |
| C[C@]1(CS)O[C@H]2S[C@H]21 | 48.9 ± 0.6 |  |
| C=C(C)OCC(=S)S | 52.9 ± 0.6 |  |
| C=C(CS)C(=S)CO | 60.5 ± 0.6 |  |
| C/C(=C/S)C(=S)CO | 61.0 ± 0.6 |  |

Reactions of O=C(F)CB(O)O.Oc1ccccc1

| product | barrier (kcal/mol) | kind |
|---|---|---|
| F.O=C(CB(O)O)Oc1ccccc1 | 31.0 ± 1.0 |  |
| OB(O)C[C@]1(F)O[C@@]2(O)C=C[C@@H]1C=C2 | 41.3 ± 1.1 | [4+2] cycloaddition |
| OB(O)C[C@]1(F)O[C@@H]2C=C[C@@]1(O)C=C2 | 51.9 ± 1.0 | [4+2] cycloaddition |
| O=C1C=CC=C[C@H]1O[C@H](F)CB(O)O | 71.8 ± 1.0 | addition |
| O=C1C=CC=C[C@H]1O[C@@H](F)CB(O)O | 73.6 ± 1.0 | addition |

Reactions of CN(C)C.C[Si](C)(C)CC(=O)F

| product | barrier (kcal/mol) | kind |
|---|---|---|
| CC.CN(C)[Si](C)(C)CC(=O)F | 102.1 ± 0.9 |  |
| CN(C)CC(O)(F)C[Si](C)(C)C | 106.8 ± 0.8 | addition |

Reactions of N[C@H]1C[C@H]1OC(F)=C=O

| product | barrier (kcal/mol) | kind |
|---|---|---|
| [NH2+]=CC1CC([O-])=C(F)O1 | 23.9 ± 0.7 | [1,5] shift of a group |
| N[C@H]1CC(=O)[C@@]2(F)O[C@@H]12 | 30.8 ± 0.6 |  |
| N[C@@H]1[C@@H]2O[C@@]3(F)O[C@H]3[C@H]12 | 48.7 ± 2.1 |  |

Reactions of O=C(F)Cc1ccc(C(F)(F)F)cc1

| product | barrier (kcal/mol) | kind |
|---|---|---|
| F.O=C=Cc1ccc(C(F)(F)F)cc1 | 60.5 ± 1.0 | loss of hydrogen fluoride |
| O=C(F)/C=C1/C=CC(C(F)(F)F)=CC1 | 82.2 ± 1.1 |  |
| FC1=CC2=CC=C(C(F)(F)F)CC2O1 | 135.6 ± 1.1 |  |

Reactions of CC(F)(C=O)NN

| product | barrier (kcal/mol) | kind |
|---|---|---|
| C=C(C=O)NN.F | 39.7 ± 0.5 | loss of hydrogen fluoride |
| CC(=N)F.NC=O | 59.2 ± 0.5 |  |
| CC(=N)F.N.[C-]#[O+] | 69.3 ± 0.5 |  |